Computed reactions and their energies (electronic energies, gas phase; machine-learned potential)

O=C1C=C2CN1[CH2:1][O:2]2>>O=C1C=C([O-:2])C[N+]1=[CH2:1]
broken C1-O2
ΔE -329 ± 2 kJ/mol

O=C1N2CC(=[CH:1]1)O[CH2:2]2>>O=C1N2CC(=[O+][CH-:2]2)[CH2:1]1
broken C2-H3; formed C1-H3
ΔE +25 ± 9 kJ/mol